Isomers, calculated energies in kcal/mol (gas phase, no zero-point energy; best shapes found; machine-learned potential, ±0.6 kcal/mol)

C[C@@H]1CC=C(S)C[C@@H]1C(F)(F)F < C=C[C@]1(C(F)(F)F)CC[C@@H](S)C1 < C=C[C@H](C[C@@H]1S[C@@H]1C)C(F)(F)F < C=C[C@@H](S)C[C@@H](C=C)C(F)(F)F
0.0, 9.9, 20.6, 28.2

CCCCC(Br)ON=O < CCCCC(Br)[N+](=O)[O-] < CC[C@@H]1C[C@@H](Br)N(O)O1 < CCCC/C(Br)=[N+](\[O-])O < CCCC/C(Br)=[N+](/[O-])O
0.0, 2.2, 5.2, 15.4, 15.6

Cc1cscc1N < C#CC(=N)C(C)S < CC1SC=C=C1N < C#CC(C)(N)C=S < C#C[C@@]1(N)C[C@@H]1S < C#C[C@@]1(C)N[C@H]1S < C[C@@]12[C-]=CS[C@@H]1[NH2+]2
0.0, 50.6, 56.4, 56.5, 63.6, 65.8, 92.0

N#CNS[SiH2]ON=N < N=C=NS[SiH2]ON=N < N#CN1S[SiH2]ON1N
0.0, 2.3, 25.0